Computed barriers for different R in [R]C#N with phenol (addition) (electronic energies, gas phase; relative to separate molecules; lowest routes found; machine-learned potential, ±0.8 kcal/mol)

R = methoxycarbonyl: COC(=O)C#N.Oc1ccccc1 → COC(=O)C(=N)C1C=CC=CC1=O

barrier, reaction energy (kcal/mol)
chloro: 28.2, -0.5
2-furyl: 32.6, 8.0
cyclopropyl: 31.9, 13.2
cyclobutyl: 30.9, 13.1
methoxycarbonyl: 28.7, 3.5
dihydroxyboryl: 34.6, 17.7
ethyl: 31.7, 13.9
methyl: 32.7, 13.9
hydroxy: 23.6, -9.0
allyl: 32.4, 12.6
acetyl: 28.0, 5.1
H: 32.9, 10.5
2-hydroxyethyl: 32.5, 11.7
amino: 25.9, -1.1
methylthio: 33.1, 5.8